Computed reactions, easiest found (gas phase, electronic energies; ±2 kJ/mol)

reaction, reaction energy, barrier (kJ/mol)
CC1(C=S)C=CC1=N -> C/C(C=S)=C\C=C=N | -36 | 133
CC1(C=S)C=CC1=N -> C/C(C=S)=C/C=C=N | -28 | 137
CC1(C=S)C=CC1=N -> CC1=CSC1C=C=N | +6 | 162
CC1(C=S)C=CC1=N -> CC1=CC=C1NC=S | +107 | 286
CC1(C=S)C=CC1=N -> C=CC(C)(C#N)C=S | -75 | 361